Partners for C=NC: lowest computed barriers found (gas phase, electronic energies; relative to separate molecules; closed-shell steps only; machine-learned potential)

| partner | products | barrier (kJ/mol) | reaction energy (kJ/mol) |
|---|---|---|---|
| formic acid | CNCOC=O | 29 ± 2 | -67 ± 2 |
| acetic acid | CNCOC(C)=O | 36 ± 2 | -66 ± 2 |
| methylenetrimethylphosphorane | C=NCP(C)(C)(C)C | 108 ± 2 | 6 ± 2 |
| methanethiol | CNCSC | 111 ± 2 | -81 ± 1 |
| phosphine | CNCP | 148 ± 2 | -78 ± 1 |
| trimethylphosphine | CNCCP(C)C | 299 ± 9 | -73 ± 2 |